Computed reactions, easiest found (gas phase, electronic energies; reactants and products apart; closed-shell steps only)

# C=C1CC(F)O1.CC(N)CNO

| product | barrier (eV) | reaction energy (eV) |
|---|---|---|
| C[C@H](N)CNOC[C@H]1C[C@@H](F)O1 | 2.88 ± 0.04 | -0.58 ± 0.04 |


# C=C1CC=C(O)SC1

| product | barrier (eV) | reaction energy (eV) |
|---|---|---|
| C=C1CCC(=O)SC1 | 2.28 ± 0.02 | -0.65 ± 0.02 |
| C=C1[CH-][S+]=C(O)CC1 | 2.31 ± 0.02 | 1.39 ± 0.02 |
| C=C(CS)CC=C=O | 2.32 ± 0.02 | 0.54 ± 0.02 |
| C[C@]12CSC(=O)[C@H]1C2 | 2.64 ± 0.03 | -0.65 ± 0.03 |
| O[C@]12C[C@@]3(CS1)C[C@H]32 | 3.07 ± 0.09 | 2.16 ± 0.03 |


# C#CC1COC1

| product | barrier (eV) | reaction energy (eV) |
|---|---|---|
| C#CC=C.C=O | 2.80 ± 0.01 | 0.31 ± 0.01 |
| C#CC(=C)CO | 3.56 ± 0.01 | -0.57 ± 0.01 |
| C1=C(C2CO2)C1 | 3.78 ± 0.01 | 0.80 ± 0.01 |


# CCCC#CB(O)CC

| product | barrier (eV) | reaction energy (eV) |
|---|---|---|
| C=C.C=C=CB(O)CC | 2.70 ± 0.03 | 1.38 ± 0.03 |
| CCCC1=CB(O)CC1 | 3.76 ± 0.09 | -1.00 ± 0.03 |


# CC/C(N)=C(\S)NC

| product | barrier (eV) | reaction energy (eV) |
|---|---|---|
| CC/C(N)=C(\[S-])[NH2+]C | 1.40 ± 0.02 | 0.56 ± 0.03 |
| CC[C@]1(N)S[C@H]1NC | 1.63 ± 0.02 | -0.07 ± 0.02 |
| CCC(N)=C=NC.S | 2.62 ± 0.02 | 1.38 ± 0.02 |
| C.C=C(N)C(=S)NC | 2.86 ± 0.03 | -0.07 ± 0.02 |


# O[C@]1(Cl)B2O[C@H]21

| product | barrier (eV) | reaction energy (eV) |
|---|---|---|
| [OH+]=C1C2O[B-]12Cl | 0.71 ± 0.09 | -3.47 ± 0.02 |


# O=S(=O)(O)OCF

| product | barrier (eV) | reaction energy (eV) |
|---|---|---|
| O=S(=O)=O.OCF | 1.68 ± 0.02 | 1.15 ± 0.02 |
| C=O.O=S(=O)(O)F | 3.32 ± 0.03 | 0.68 ± 0.02 |
| O=S1(O)(O)OC1F | 3.55 ± 0.02 | 2.85 ± 0.02 |


# CCBNC(=O)F

| product | barrier (eV) | reaction energy (eV) |
|---|---|---|
| CCBF.N=C=O | 0.96 ± 0.02 | 0.34 ± 0.02 |
| CCBN=C=O.F | 2.10 ± 0.02 | 0.67 ± 0.02 |
| CCB/N=C(/O)F | 2.58 ± 0.02 | 1.07 ± 0.02 |
| F.O=C1CCBN1 | 3.20 ± 0.02 | 0.03 ± 0.02 |


# C=C[C@H]1C[C@@H]1S.N[C@@H]1OC[C@H]1F

| product | barrier (eV) | reaction energy (eV) |
|---|---|---|
| C[C@H](N[C@@H]1OC[C@H]1F)[C@H]1C[C@@H]1S | 2.66 ± 0.04 | -0.85 ± 0.04 |
| C=C[C@H]1C[C@@H](F)[C@H](N)OC[C@@H]1S | 5.04 ± 0.10 | -2.03 ± 0.04 |


# N#CCOS(=O)(=O)O

| product | barrier (eV) | reaction energy (eV) |
|---|---|---|
| N#CCO.O=S(=O)=O | 1.67 ± 0.02 | 1.02 ± 0.02 |
| N=C1COS(=O)(=O)O1 | 1.70 ± 0.02 | -0.02 ± 0.02 |
| N#CC1OS1(=O)(O)O | 3.21 ± 0.03 | 2.53 ± 0.03 |


# CC(S)C(Cl)(Cl)OC=O

| product | barrier (eV) | reaction energy (eV) |
|---|---|---|
| CC(SC=O)C(=O)Cl.Cl | 1.69 ± 0.03 | -0.17 ± 0.03 |
| C[C@H]1S[C@H](O)OC1(Cl)Cl | 1.99 ± 0.03 | -0.10 ± 0.03 |
| O=CCC(S)C(O)(Cl)Cl | 3.83 ± 0.03 | 0.17 ± 0.03 |


# CCC1CNC(=O)SN1C

| product | barrier (eV) | reaction energy (eV) |
|---|---|---|
| CCC1CN=C(O)SN1C | 2.15 ± 0.03 | 0.51 ± 0.03 |
| C=NC(CC)CNC(O)=S | 2.82 ± 0.03 | 0.19 ± 0.03 |
| CCC(CN=C=O)N(C)S | 2.96 ± 0.03 | 0.66 ± 0.03 |
| C/C=C/CNC(=O)SNC | 3.28 ± 0.03 | 0.44 ± 0.03 |
| C=C(CC)N(C)SC(N)=O | 3.87 ± 0.03 | 0.28 ± 0.03 |
| CN(S)C1CCC(=O)NC1 | 3.95 ± 0.03 | 0.08 ± 0.03 |